Calculated barriers (gas phase, electronic energies; relative to separate molecules)

reactant: CC(C)C(C[CH3:1])C[O:2][Cl:3]
product: CC(C)C1C[CH2:1][O:2]C1.[ClH:3]
bonds: broken C1–H4, O2–Cl3; formed C1–O2, Cl3–H4
barrier: 229 ± 9 kJ/mol

reactant: CC[CH:1](C(C)C)[CH2:2][O:3][Cl:4]
product: CC[CH:1](C(C)C)[O:3][CH2:2][Cl:4]
bonds: broken C1–C2, O3–Cl4; formed C1–O3, C2–Cl4
barrier: 255 ± 3 kJ/mol

reactant: C[Si@@:2]12C[C@@H:3]1[S:4][S:5]2.NCC(O)(F)[SH:1]
product: C[Si:2](C[CH:3]=[S:4])([SH+:1]C(O)(F)CN)[S-:5]
bonds: broken Si2–C3, S4–S5; formed S1–Si2
barrier: 13 ± 4 kJ/mol

reactant: CC1(C)C(=N)N[N:1]([F:2])C1=S
product: CC1(C)C(=N)[NH+]=[N:1]C1=S.[F-:2]
bonds: broken N1–F2
barrier: 69 ± 3 kJ/mol

reactant: CC1(C)C(=S)N(F)[NH:2]C1=[NH:1]
product: CC1(C)C(=S)N(F)[N:2]=C1[NH2:1]
bonds: broken N2–H3; formed N1–H3
barrier: 212 ± 3 kJ/mol

reactant: CC1(C)C(=N)[NH:1]N(F)[C:2]1=[S:3]
product: CC1(C)C(=N)[N:1]2N(F)[C:2]12[SH:3]
bonds: broken N1–H4; formed N1–C2, S3–H4
barrier: 356 ± 3 kJ/mol